Computed barriers and reaction energies (gas phase, no zero-point energy; relative to separate molecules; ±0.03 eV)

CC(=O)/[CH:1]=[CH:2]/C.CC(C=[CH2:4])=[CH2:3] → CC(=O)[C@H:1]1[C@H:2](C)[CH2:3]C(C)=C[CH2:4]1 ([4+2] cycloaddition): formed C1-C4, C2-C3; barrier 0.79 eV; ΔE = -1.78 eV

CC(=O)/[CH:1]=[CH:2]/C.CC(C=[CH2:4])=[CH2:3] → CC(=O)[C@H:1]1[C@H:2](C)[CH2:4]C=C(C)[CH2:3]1 ([4+2] cycloaddition): formed C1-C3, C2-C4; barrier 0.85 eV; ΔE = -1.78 eV

C/C=C/[C:1](C)=[O:2].CC(C=[CH2:4])=[CH2:3] → C/C=C/[C:1]1(C)[O:2][CH2:3]C(C)=C[CH2:4]1 ([4+2] cycloaddition): formed C1-C4, O2-C3; barrier 1.45 eV; ΔE = -0.75 eV

C=C(C)[CH:3]=[CH2:4].CC(=O)/[CH:1]=C/[CH3:2] → C=C(C)[C@H:3]([C@H:1](C=[CH2:2])C(C)=O)[CH3:4] (addition): broken C2-H5; formed C1-C3, H5-C4; barrier 1.59 eV; ΔE = -0.73 eV

C=C[C:4](C)=[CH2:3].CC(=O)/[CH:1]=C/[CH3:2] → C=C[C@@H:4](C)[CH2:3][C@@H:1](C=[CH2:2])C(C)=O (addition): broken C2-H5; formed C1-C3, H5-C4; barrier 1.62 eV; ΔE = -0.54 eV

C=[CH:4]C(C)=[CH2:3].CC(=O)/[CH:1]=[CH:2]/C → C=[C:4]=C(C)[CH2:3][CH:1](C(C)=O)[CH2:2]C (addition): broken C4-H5; formed C1-C3, C2-H5; barrier 1.95 eV; ΔE = -0.28 eV

C/[CH:2]=[CH:1]/S.CC(C=[CH2:4])=[CH2:3] → CC1=C[CH2:4][C@H:1](S)[C@@H:2](C)[CH2:3]1 ([4+2] cycloaddition): formed C1-C4, C2-C3; barrier 1.02 eV; ΔE = -1.90 eV

C/[CH:2]=[CH:1]/N.CC(C=[CH2:4])=[CH2:3] → CC1=C[CH2:4][C@@H:2](C)[C@H:1](N)[CH2:3]1 ([4+2] cycloaddition): formed C1-C3, C2-C4; barrier 1.08 eV; ΔE = -1.79 eV

C/[CH:1]=C/[NH2:2].C=C(C)[CH:3]=[CH2:4] → C=C(C)[C@@H:3]([C@H:1](C)C=[NH:2])[CH3:4] (addition): broken N2-H5; formed C1-C3, H5-C4; barrier 1.63 eV; ΔE = -0.97 eV

C/C=C/[NH2:1].CC(C=[CH2:3])=[CH2:2] → C/C=C/[NH:1][CH2:3]C=C(C)[CH3:2] (addition): broken N1-H4; formed N1-C3, H4-C2; barrier 1.71 eV; ΔE = -0.70 eV

C=C(C)[CH:3]=[CH2:4].N/[CH:1]=C/[CH3:2] → C=C(C)[CH2:3][CH2:4][CH:1](N)C=[CH2:2] (addition): broken C2-H5; formed C1-C4, H5-C3; barrier 1.71 eV; ΔE = -0.67 eV

C/[CH:1]=C\[SH:2].C=C[C:4](C)=[CH2:3] → C=C[C:4](C)([CH:1](C)C=[S:2])[CH3:3] (addition): broken S2-H5; formed C1-C4, H5-C3; barrier 1.01 eV; ΔE = -0.83 eV

C/C=C\[SH:1].C=C[C:3](C)=[CH2:2] → C=C[CH:3](C)[CH2:2][S:1]/C=C\C (addition): broken S1-H4; formed S1-C2, H4-C3; barrier 2.38 eV; ΔE = -0.78 eV